Lowest calculated barriers found (gas phase, no zero-point energy; relative to separate molecules; machine-learned potential, ±0.5 kcal/mol)

# CN(C)CC#N.P

| product | barrier (kcal/mol) | reaction energy (kcal/mol) |
|---|---|---|
| CN(C)CC(=N)P | 52.3 | -6.1 |